Easiest reactions found, calculated (electronic energies, gas phase; closed-shell steps only; machine-learned potential)

Reactions of FCC=C=Cc1cccs1
  F/C=C/C=C\c1cccs1   ΔE = -0.64 ± 0.03 eV, Ea = 2.76 ± 0.03 eV  ([1,3] hydrogen shift)
  F/C=C/C=C/c1cccs1   ΔE = -0.72 ± 0.03 eV, Ea = 2.76 ± 0.03 eV  ([1,3] hydrogen shift)
  FC/C=C1\C=C2C=CC1S2   ΔE = 2.90 ± 0.03 eV, Ea = 3.95 ± 0.03 eV  (ring closure (ring of 5))
  FC/C=C1\C=C=CC1C=S   ΔE = 3.09 ± 0.09 eV, Ea = 4.64 ± 0.03 eV  ([3,3] sigmatropic shift)